Lowest calculated barriers found (gas phase, electronic energies; relative to separate molecules; products apart, ions in contact; closed-shell steps only; machine-learned potential)

# O=C(F)/N=C1/CC1F

| product | reaction energy (kcal/mol) | barrier (kcal/mol) |
|---|---|---|
| C=C1N=C(F)OC1F | -27.0 ± 0.6 | 21.2 ± 0.6 |

# CC([NH3+])CO

| product | reaction energy (kcal/mol) | barrier (kcal/mol) |
|---|---|---|
| CCC=[OH+].N | 30.4 ± 0.4 | 54.3 ± 0.3 |
| CC1CO1.[NH4+] | 22.0 ± 0.3 | 59.8 ± 0.3 |
| CC1C[NH2+]1.O | 10.9 ± 0.3 | 63.4 ± 0.4 |
| C=C(C)[NH3+].O | 3.5 ± 0.3 | 72.4 ± 0.4 |
| CC(=[NH2+])CO.[H][H] | 25.1 ± 0.3 | 81.8 ± 0.4 |
| CC=[NH2+].CO | 9.8 ± 0.3 | 84.5 ± 0.4 |
| CC([NH3+])C=O.[H][H] | 33.1 ± 0.3 | 96.1 ± 0.4 |

# C=CN(C)C.CCCl

| product | reaction energy (kcal/mol) | barrier (kcal/mol) |
|---|---|---|
| C=C.CC(Cl)N(C)C | 0.1 ± 0.6 | 48.2 ± 0.6 |
| C[C@@H](Cl)[C@@H](C)N(C)C | -19.5 ± 0.6 | 62.9 ± 0.6 |
| C[C@H](Cl)[C@@H](C)N(C)C | -20.0 ± 0.6 | 66.2 ± 0.6 |
| C[NH+](C)[CH-]CCCCl | 41.4 ± 0.6 | 76.6 ± 0.6 |
| CC(Cl)CCN(C)C | -20.2 ± 0.6 | 95.0 ± 0.7 |

# CCC1(C)OC(O)=C1OC

| product | reaction energy (kcal/mol) | barrier (kcal/mol) |
|---|---|---|
| CC/C(C)=C(/OC)C(=O)O | -39.9 ± 0.4 | 21.9 ± 0.4 |
| CC/C(C)=C(\OC)C(=O)O | -39.6 ± 0.4 | 22.7 ± 0.4 |
| CCC(C)(O)C(=C=O)OC | -7.8 ± 0.4 | 56.3 ± 0.5 |

# C/C(CNCO)=N\N

| product | reaction energy (kcal/mol) | barrier (kcal/mol) |
|---|---|---|
| C=NC/C(C)=N/N.O | 11.1 ± 0.6 | 51.9 ± 0.6 |
| C=C(C)NN.N=CO | 12.0 ± 0.6 | 63.0 ± 0.6 |
| C=C(C)N=N.NCO | 24.1 ± 0.6 | 72.1 ± 0.6 |
| C/C=N/N.C=NCO | 24.7 ± 0.6 | 78.5 ± 2.1 |

# C[Si](C)(N)S.NC1OC=C1O

| product | reaction energy (kcal/mol) | barrier (kcal/mol) |
|---|---|---|
| C[Si@](N)(S)CCO[C@@H](N)[C]O | 14.5 ± 0.8 | 86.3 ± 2.1 |

# C#CCCCl.c1cc[nH]c1

| product | reaction energy (kcal/mol) | barrier (kcal/mol) |
|---|---|---|
| ClCCC1=C[C@H]2C=C[C@@H]1N2 | -5.3 ± 0.7 | 31.4 ± 0.7 |
| ClCCC#CC1C=CCN1 | 4.0 ± 0.7 | 52.9 ± 0.7 |
| ClCC/C=C/C1C=CN=C1 | -19.1 ± 0.7 | 53.8 ± 0.7 |
| C#C[C@H](CCl)[C@@H]1C=CCN1 | 3.5 ± 0.7 | 62.3 ± 0.7 |
| C=C(CCCl)n1cccc1 | -35.2 ± 0.7 | 82.4 ± 0.7 |

# C=C(N)OC(=S)CO

| product | reaction energy (kcal/mol) | barrier (kcal/mol) |
|---|---|---|
| C=C=N.O=C(S)CO | 17.7 ± 0.6 | 31.7 ± 0.6 |
| NC(=O)CC(=S)CO | -25.2 ± 0.6 | 35.2 ± 0.6 |
| C#CN.O=C(S)CO | 31.8 ± 0.6 | 43.4 ± 0.6 |
| CC(=[NH2+])O/C([S-])=C/O | 6.0 ± 0.6 | 44.2 ± 0.6 |